Calculated reaction energies (electronic energies, gas phase; products apart; ±0.6 kcal/mol)

CC1=CC(=O)SC(Cl)C1

| product | reaction energy (kcal/mol) | kind |
|---|---|---|
| Cc1ccsc(=O)c1.Cl | 5 | loss of hydrogen chloride |
| CC(Cl)(C=C=O)CC=S | 31 |  |
| C/C(C=C=O)=C/C(S)Cl | 30 |  |
| C=C(C=C=O)CC(S)Cl | 31 |  |
| C/C(=C/C=O)CC(=S)Cl | 26 |  |
| CC1=C=C(O)SC(Cl)C1 | 49 | [1,3] hydrogen shift |
| CC(=C/C(=O)S)/C=C/Cl | 17 |  |
| CC(/C=C\Cl)=C/C(O)=S | 22 |  |